Calculated relative energies of isomers, kcal/mol (gas phase, no zero-point energy; best shapes found; machine-learned potential)

COC(=S)C(C)SN < CO/C(S)=C(\C)SN < CO[C@]1(S)NS[C@@H]1C < CO[C@H]([S-])[C@@H](C)[S+]=N
0.0, 16.1 ± 0.6, 18.9 ± 0.6, 54.2 ± 2.1

N#CCC[SiH](F)C=N < N#C[C@H]1C[Si@H](F)[C@@H]1N < N[C@H]1N=C=CC[Si@@H]1F
0.0, 2.6 ± 0.6, 32.0 ± 0.6